Calculated relative energies of isomers, kJ/mol (gas phase, electronic energies; best shapes found; ±3 kJ/mol)

CNC(=S=O)C(=S)PC < C/N=C1\S(=O)C1(S)PC < CP/C(S)=C1\SON1C
0, 116, 218

---

C[C@H]1COC[C@@H]1NCS < C=C(NCS)C(C)CO < CCCOC/C=N/CS < C[C@H]1COC[C@@H]1[NH2+]C[S-]
0, 9, 53, 80

---

CC[C@H]1CC[Si@](O)(SCS)O1 < CC/C=C/C[Si](O)(O)SCS < C/C=C/CC[Si](O)(O)SCS
0, 25, 27

---

C[SiH2]OCNC(C)=O < CC1NCOC[SiH2]O1 < CC(=O)NCOC[SiH3] < C/C(O)=N\COC[SiH3] < C=C(O)NCOC[SiH3]
0, 97, 187, 249, 293